Computed reactions, easiest found (gas phase, electronic energies; relative to separate molecules; closed-shell steps only)

reaction, reaction energy, barrier (kcal/mol)
CC(=O)CC=C=O.CP(C)C >> CC(=O)CCC(=O)CP(C)C  -29.7 ± 0.8  65.6 ± 0.8
CP(C)C.O=C=CCC(F)F >> CC(=O)C(CC(F)F)P(C)C  -30.0 ± 0.8  57.3 ± 0.8
CP(C)C.O=C=CCC(F)F >> CP(C)CC(=O)CCC(F)F  -31.4 ± 0.8  59.1 ± 0.8
CP(C)C.O=C=CCC(F)F >> CP(C)CC(C=O)CC(F)F  -20.3 ± 0.8  65.6 ± 2.1
CP(C)C.O=C=CCC(F)F >> CP(C)C/C(O)=C\CC(F)F  -18.7 ± 0.8  72.7 ± 0.8
C=CO.CC(=C=O)CO >> C/C(CO)=C(\O)CC=O  -26.7 ± 0.4  12.0 ± 0.4
C=CO.CC(=C=O)CO >> CC(CO)C(=O)CC=O  -37.0 ± 0.4  23.3 ± 0.4
C=CO.CC(=C=O)CO >> C=COC(=O)C(C)CO  -38.5 ± 0.4  36.8 ± 0.4
C=CO.CC(=C=O)CO >> C/C(=C\O)C(=O)C(C)O  -38.6 ± 0.4  43.2 ± 0.4
C=CO.CC(=C=O)CO >> CC(=C=O)COC(C)O  -22.6 ± 0.4  44.0 ± 0.4